Calculated reaction path (gas phase, no zero-point energy; ±2 kJ/mol)

COS(=O)(=O)OCCC#N.[Br-] → COS(=O)(=O)[O-].N#CCCBr (substitution at carbon)

18
reactant, positions in Å
C -0.162 -0.825 0.831
O 1.154 -0.933 0.220
S 1.573 0.165 -0.808
O 2.924 -0.124 -1.114
O 0.600 0.280 -1.840
O 1.547 1.466 0.057
C 0.542 2.480 -0.229
C -1.244 -1.477 -0.007
C -1.106 -2.930 -0.083
N -1.001 -4.081 -0.132
H -0.049 -1.323 1.789
H -0.437 0.213 1.003
H 0.715 2.881 -1.222
H -0.464 2.080 -0.125
H 0.708 3.236 0.530
H -2.198 -1.206 0.451
H -1.241 -1.060 -1.012
Br -2.688 1.475 1.339

18
transition state, 79 kJ/mol above the reactant
C -0.874 -0.641 1.022
O 0.837 -0.755 0.172
S 1.092 0.256 -0.879
O 2.331 0.039 -1.557
O -0.061 0.501 -1.704
O 1.275 1.564 0.036
C 1.463 2.768 -0.706
C -1.527 -1.679 0.150
C -1.022 -3.027 0.406
N -0.650 -4.105 0.599
H -0.405 -0.901 1.949
H -1.022 0.394 0.783
H 2.294 2.656 -1.402
H 0.555 3.021 -1.249
H 1.692 3.535 0.026
H -2.599 -1.670 0.330
H -1.339 -1.418 -0.890
Br -2.870 -0.216 2.561

18
product, -29 kJ/mol relative to the reactant
C -0.822 -0.676 1.412
O 1.685 -0.830 -0.509
S 1.260 0.284 -1.321
O 2.158 0.671 -2.378
O -0.136 0.230 -1.711
O 1.323 1.504 -0.232
C 0.988 2.769 -0.779
C -1.168 -1.743 0.396
C -1.676 -2.973 1.001
N -2.068 -3.952 1.476
H -0.109 -1.027 2.148
H -0.443 0.206 0.911
H 1.712 3.057 -1.542
H -0.009 2.744 -1.218
H 1.013 3.478 0.045
H -1.891 -1.363 -0.323
H -0.250 -1.953 -0.157
Br -2.393 -0.103 2.426

Changing bonds at start, saddle and product (Å; atoms numbered as listed): C1-O2 1.45, 1.91, 3.16; C1-Br18 3.45, 2.56, 1.96


CN1CCCOCC1 → C[NH+]1C[CH-]OCCC1 (hydrogen shift)

21
reactant, positions in Å
C 0.338 1.803 1.457
N -0.029 0.681 0.612
C 0.745 -0.492 0.997
C 0.558 -1.696 0.073
C -0.805 -1.801 -0.600
O -0.857 -1.057 -1.806
C -1.022 0.331 -1.621
C 0.068 1.010 -0.805
H 0.218 1.522 2.502
H -0.320 2.648 1.255
H 1.380 2.125 1.307
H 0.432 -0.754 2.009
H 1.820 -0.252 1.051
H 1.300 -1.688 -0.726
H 0.740 -2.599 0.658
H -0.987 -2.833 -0.896
H -1.606 -1.485 0.077
H -1.043 0.755 -2.625
H -1.980 0.533 -1.129
H 1.059 0.780 -1.221
H -0.084 2.085 -0.912

21
transition state, 283 kJ/mol above the reactant
C 0.255 1.878 1.375
N 0.006 0.742 0.487
C 0.594 -0.515 1.000
C 0.531 -1.685 0.021
C -0.777 -1.855 -0.759
O -0.864 -1.016 -1.875
C -1.067 0.363 -1.530
C 0.207 0.994 -0.998
H -0.031 1.612 2.390
H -0.345 2.720 1.039
H 1.309 2.151 1.357
H 0.037 -0.756 1.907
H 1.628 -0.322 1.289
H 1.341 -1.613 -0.706
H 0.714 -2.586 0.609
H -0.816 -2.878 -1.137
H -1.639 -1.689 -0.097
H -1.419 0.847 -2.439
H -1.097 0.563 0.181
H 1.171 0.585 -1.312
H 0.193 2.073 -1.142

21
product, 277 kJ/mol relative to the reactant
C 0.309 1.880 1.388
N -0.045 0.747 0.519
C 0.563 -0.527 1.002
C 0.501 -1.696 0.020
C -0.777 -1.859 -0.811
O -0.795 -1.033 -1.937
C -1.063 0.345 -1.613
C 0.123 1.000 -0.998
H 0.101 1.625 2.426
H -0.283 2.741 1.093
H 1.367 2.100 1.271
H 0.041 -0.773 1.927
H 1.600 -0.307 1.257
H 1.333 -1.636 -0.681
H 0.655 -2.596 0.620
H -0.804 -2.888 -1.176
H -1.668 -1.676 -0.194
H -1.345 0.831 -2.544
H -1.083 0.613 0.454
H 1.132 0.642 -1.241
H 0.068 2.081 -1.123

Changing bonds at start, saddle and product (Å; atoms numbered as listed): C7-H19 1.10, 1.72, 2.08; N2-H19 2.62, 1.16, 1.05


CC1(Br)NCC1=O → Br.CC1=NCC1=O (loss of hydrogen bromide)

13
reactant, positions in Å
C -0.261 1.761 -0.147
C -0.319 0.276 0.042
Br -2.197 -0.247 0.512
N 0.656 -0.360 0.894
C 0.801 -1.554 0.027
C 0.094 -0.726 -1.051
O -0.023 -0.771 -2.235
H -0.496 2.274 0.782
H 0.747 2.033 -0.458
H -0.971 2.068 -0.911
H 0.393 -0.508 1.856
H 1.827 -1.841 -0.182
H 0.208 -2.419 0.328

13
transition state, 99 kJ/mol above the reactant
C -1.189 1.090 0.935
C -0.400 0.039 0.292
Br 1.820 1.926 -0.615
N -0.126 -0.177 -0.957
C 0.845 -1.286 -0.780
C 0.435 -1.173 0.704
O 0.652 -1.754 1.714
H -1.346 1.921 0.254
H -2.142 0.672 1.265
H -0.644 1.439 1.810
H -0.140 0.526 -1.695
H 0.590 -2.197 -1.312
H 1.854 -0.922 -0.968

13
product, 41 kJ/mol relative to the reactant
C -1.052 1.028 1.048
C -0.219 -0.043 0.466
Br 0.437 2.610 -2.597
N 0.488 -0.037 -0.617
C 0.997 -1.439 -0.451
C 0.147 -1.465 0.835
O -0.107 -2.242 1.703
H -1.098 1.881 0.375
H -2.057 0.657 1.243
H -0.630 1.342 2.003
H 0.546 1.404 -1.803
H 0.683 -2.107 -1.250
H 2.074 -1.486 -0.308

Changing bonds at start, saddle and product (Å; atoms numbered as listed): C2-Br3 2.01, 3.05, 4.11; N4-H11 1.01, 1.02, 1.87; Br3-H11 2.93, 2.64, 1.45